Lowest calculated barriers found (gas phase, electronic energies; reactants and products apart)

**CC(=O)OOCC(F)(F)F**
→ CC(=O)O.O=CC(F)(F)F: Ea = 145 ± 3 kJ/mol; reaction energy -211 ± 3 kJ/mol  (loss of acetic acid)
→ C=C(O)OOCC(F)(F)F: Ea = 311 ± 3 kJ/mol; reaction energy +104 ± 3 kJ/mol  ([1,3] hydrogen shift)


**COCCOOC(C)=O**
→ CC(=O)O.COCC=O: Ea = 148 ± 2 kJ/mol; reaction energy -230 ± 2 kJ/mol  (loss of acetic acid)
→ C=C(O)OOCCOC: Ea = 308 ± 2 kJ/mol; reaction energy +95 ± 2 kJ/mol  ([1,3] hydrogen shift)


**C=CC=C.CSC(=O)CS**
→ CSC1(CS)CC=CCO1: Ea = 151 ± 3 kJ/mol; reaction energy -65 ± 3 kJ/mol  ([4+2] cycloaddition)
→ C=CC(C)O/C(=C/S)SC: Ea = 164 ± 3 kJ/mol; reaction energy +21 ± 3 kJ/mol  (addition)
→ C/C=C\CCSC(=O)CS: Ea = 221 ± 9 kJ/mol; reaction energy -91 ± 3 kJ/mol  (addition)


**C=CC=C.CSC(C)=O**
→ CSC1(C)CC=CCO1: Ea = 154 ± 3 kJ/mol; reaction energy -42 ± 3 kJ/mol  ([4+2] cycloaddition)
→ C=CC(C)OC(=C)SC: Ea = 193 ± 3 kJ/mol; reaction energy +30 ± 3 kJ/mol  (addition)
→ C=CC(CSC)C(C)=O: Ea = 208 ± 3 kJ/mol; reaction energy -48 ± 3 kJ/mol
→ C/C=C\CCC(=O)SC: Ea = 215 ± 9 kJ/mol; reaction energy -90 ± 3 kJ/mol  (addition)
→ C=C=CCC(C)(O)SC: Ea = 217 ± 3 kJ/mol; reaction energy +42 ± 3 kJ/mol  (addition)
→ C/C=C\CCSC(C)=O: Ea = 224 ± 9 kJ/mol; reaction energy -91 ± 3 kJ/mol  (addition)
→ C=C=CCOC(C)SC: Ea = 270 ± 3 kJ/mol; reaction energy +87 ± 3 kJ/mol  (addition)


**C=CC=C.CSC(=O)CS(C)(=O)=O**
→ C=CC(C)OS(C)(=O)=CC(=O)SC: Ea = 211 ± 4 kJ/mol; reaction energy +66 ± 4 kJ/mol  (addition)
→ C=CCCO/C(=C\S(C)(=O)=O)SC: Ea = 211 ± 4 kJ/mol; reaction energy +34 ± 4 kJ/mol  (addition)
→ C/C=C\CCS(=O)(=O)CC(=O)SC: Ea = 233 ± 4 kJ/mol; reaction energy -91 ± 4 kJ/mol  (addition)
→ C=C=CCC(O)(CS(C)(=O)=O)SC: Ea = 240 ± 4 kJ/mol; reaction energy +33 ± 4 kJ/mol  (addition)
→ C=CCCOS(=C)(=O)CC(=O)SC: Ea = 288 ± 4 kJ/mol; reaction energy +147 ± 4 kJ/mol  (addition)
→ CSC(=O)CS1(C)(=O)CC=CCO1: Ea = 304 ± 4 kJ/mol; reaction energy +166 ± 4 kJ/mol  ([4+2] cycloaddition)
→ C=C=CCS(C)(=O)(O)CC(=O)SC: Ea = 415 ± 4 kJ/mol; reaction energy +279 ± 4 kJ/mol  (addition)


**C=CC=C.CSC(=O)Cc1ccc(C#N)cc1**
→ C=C[C@H]1C[C@@]2(CC(=O)SC)C=C[C@]1(C#N)C=C2: Ea = 147 ± 5 kJ/mol; reaction energy +25 ± 5 kJ/mol  ([4+2] cycloaddition)